Calculated relative energies of isomers, eV (electronic energies, gas phase; best shapes found; from a machine-learned potential, ±0.03 eV)

| isomer | energy |
|---|---|
| C[C@H]1N[C@H]2CCC[C@H]2[C@H]1F | 0.00 |
| C[C@@H]1[C@H]2C[C@@H]([C@H]1F)[C@@H](N)C2 | 0.04 |
| C[C@H]1[C@H](F)[C@@H]2CC[C@H]1[C@@H]2N | 0.08 |
| C=C[C@H](F)[C@@H]1CCC[C@@H]1N | 0.69 |
| C=C[C@H](F)[C@@H](C=N)CCC | 1.30 |

| isomer | energy |
|---|---|
| CCC(C=N)(CO)OC | 0.00 |
| COC(CO)CCC=N | 0.16 |
| CO[C@]1(CO)CC[C@H]1N | 0.23 |

| isomer | energy |
|---|---|
| CC(C)/C=C(/C#N)C=O | 0.00 |
| CC(C)=C/C(C#N)=C\O | 0.01 |
| C[C@H]1C[C@@H]1/C(C#N)=C\O | 0.43 |
| CC(C)C1OC=C1C#N | 0.83 |
| C[C@H]1C[C@@H]1C(=C=N)C=O | 1.16 |

| isomer | energy |
|---|---|
| CN1CCC(=N)CC1 | 0.00 |
| CN1CC=C(N)CC1 | 0.15 |
| C=CC(N)C/C=N/C | 0.83 |
| C=CC(N)CCN=C | 0.97 |
| C[NH+]1CC=C([NH-])CC1 | 2.23 |